Lowest calculated barriers found (gas phase, electronic energies; products apart)

**Nc1ccc(CS(N)(=O)=O)cc1**

| product | barrier (kcal/mol) | reaction energy (kcal/mol) | kind |
|---|---|---|---|
| N=S(=O)(O)Cc1ccc(N)cc1 | 47.9 ± 0.8 | 24.5 ± 0.8 | [1,3] hydrogen shift |
| N.Nc1ccc(C=S(=O)=O)cc1 | 66.5 ± 0.8 | 39.2 ± 0.8 | loss of ammonia |
| N=S1(=O)CC2(C=CC(N)=CC2)O1 | 80.2 ± 0.9 | 62.0 ± 0.8 |  |
| N=C1C=CC(CS(N)(=O)=O)=CC1 | 82.1 ± 0.8 | 28.4 ± 0.8 | hydrogen shift |
| NC1=C[C@@H]2[C@H](C=C1)[C@H]2S(N)(=O)=O | 88.2 ± 2.2 | 36.7 ± 0.8 |  |

**COCS(N)(=O)=O**

| product | barrier (kcal/mol) | reaction energy (kcal/mol) | kind |
|---|---|---|---|
| COCS(=N)(=O)O | 48.5 ± 0.5 | 24.5 ± 0.5 | [1,3] hydrogen shift |
| COC=S(=O)=O.N | 65.7 ± 0.5 | 54.0 ± 0.5 | loss of ammonia |
| COC=S(N)(=O)O | 67.6 ± 0.5 | 51.8 ± 0.5 | [1,3] hydrogen shift |
| CO.O=S1(=O)CN1 | 76.4 ± 0.6 | 43.3 ± 0.5 | loss of methanol |
| NS1(=O)(O)COC1 | 81.4 ± 0.5 | 51.3 ± 0.5 |  |
| C=O.COS(N)=O | 82.5 ± 0.5 | 20.9 ± 0.5 | loss of formaldehyde |
| COS1(N)(=O)CO1 | 93.9 ± 0.5 | 55.1 ± 0.5 |  |

**C#CCCS(N)(=O)=O**

| product | barrier (kcal/mol) | reaction energy (kcal/mol) | kind |
|---|---|---|---|
| C#CCCS(=N)(=O)O | 49.4 ± 0.6 | 24.6 ± 0.6 | [1,3] hydrogen shift |
| C=C1CCS(=O)(=O)N1 | 69.9 ± 0.6 | -24.4 ± 0.6 |  |
| C#CCC=S(N)(=O)O | 70.5 ± 0.6 | 49.1 ± 0.6 | [1,3] hydrogen shift |
| C=C=COS(=C)(N)=O | 79.6 ± 0.6 | 59.1 ± 0.6 | [3,3] sigmatropic shift |
| NS1(=O)=C(C=O)CC1 | 85.8 ± 0.7 | 22.9 ± 0.6 |  |
| C=C1CCS(=N)(=O)O1 | 89.9 ± 0.6 | 2.1 ± 0.6 |  |

**NS(=O)(=O)CO**

| product | barrier (kcal/mol) | reaction energy (kcal/mol) | kind |
|---|---|---|---|
| N=S(=O)(O)CO | 48.6 ± 0.4 | 26.1 ± 0.4 | [1,3] hydrogen shift |
| NS(=O)(O)=CO | 70.0 ± 0.4 | 55.1 ± 0.4 | [1,3] hydrogen shift |
| N.O=S(=O)=CO | 70.6 ± 0.5 | 45.1 ± 0.5 | loss of ammonia |

**NC(=O)CS(N)(=O)=O**

| product | barrier (kcal/mol) | reaction energy (kcal/mol) | kind |
|---|---|---|---|
| N=C(O)CS(N)(=O)=O | 47.4 ± 0.6 | 13.1 ± 0.6 | [1,3] hydrogen shift |
| N=S(=O)(O)CC(N)=O | 48.3 ± 0.6 | 25.1 ± 0.6 | [1,3] hydrogen shift |
| NC(=O)C=S(N)(=O)O | 56.8 ± 0.6 | 37.1 ± 0.6 | [1,3] hydrogen shift |
| N/C(O)=C\S(N)(=O)=O | 59.0 ± 0.6 | 17.3 ± 0.6 | [1,3] hydrogen shift |
| NS1(=O)(O)CC(=O)N1 | 60.8 ± 0.6 | 57.0 ± 0.6 |  |
| C=S(N)(=O)O.N=C=O | 62.9 ± 0.6 | 62.7 ± 0.6 | loss of isocyanic acid |

**NS(=O)(=O)CCC(=O)O**

| product | barrier (kcal/mol) | reaction energy (kcal/mol) | kind |
|---|---|---|---|
| N=S1(=O)CCC(O)(O)O1 | 41.0 ± 0.6 | 33.6 ± 0.6 |  |
| N=S(=O)(O)CCC(=O)O | 47.3 ± 0.6 | 25.1 ± 0.6 | [1,3] hydrogen shift |
| O.O=C1CCS(=O)(=O)N1 | 57.1 ± 0.6 | 12.9 ± 0.6 | loss of water |
| N.O=C(O)CC=S(=O)=O | 66.2 ± 0.6 | 43.0 ± 0.6 | loss of ammonia |
| NS1(=O)=CCC(O)(O)O1 | 66.6 ± 0.6 | 60.6 ± 0.6 |  |
| NS(=O)(O)=CCC(=O)O | 67.3 ± 0.6 | 43.3 ± 0.6 | [1,3] hydrogen shift |
| NS(=O)(=O)CC=C=O.O | 78.9 ± 0.6 | 38.4 ± 0.6 | loss of water |

**NS(=O)(=O)Cc1ccco1**

| product | barrier (kcal/mol) | reaction energy (kcal/mol) | kind |
|---|---|---|---|
| N=S(=O)(O)Cc1ccco1 | 48.1 ± 0.7 | 25.8 ± 0.7 | [1,3] hydrogen shift |
| C=C1CC=CO1.N=S(=O)=O | 56.8 ± 0.7 | 53.8 ± 0.7 |  |
| NS(=O)(=O)C=C=C/C=C\O | 87.2 ± 0.7 | 38.5 ± 0.7 |  |
| NS(=O)(=O)/C=C1\C=CCO1 | 90.3 ± 0.8 | 13.3 ± 0.7 | [1,5] hydrogen shift |

**NS(=O)(=O)Cc1ccc(F)cc1**

| product | barrier (kcal/mol) | reaction energy (kcal/mol) | kind |
|---|---|---|---|
| N=S(=O)(O)Cc1ccc(F)cc1 | 47.3 ± 0.8 | 24.8 ± 0.8 | [1,3] hydrogen shift |
| NS(=O)(O)=Cc1ccc(F)cc1 | 70.3 ± 0.8 | 46.4 ± 0.8 | [1,3] hydrogen shift |